Lowest calculated barriers found (gas phase, no zero-point energy; reactants and products apart; closed-shell steps only; from a machine-learned potential, ±3 kJ/mol)

reaction, reaction energy, barrier (kJ/mol)
O=C(O)c1ccc([N+](=O)[O-])cc1>>O=NOc1ccc(C(=O)O)cc1,+1,264
CC#Cc1ccc(B(O)O)cc1>>CC#C[C@]12C=C[C@]3(B(O)O)[C@H]1[C@H]23,+307,424
C=NOCBr.COC=C(N)N>>COC(CNOCBr)C(=N)N,-111,42
COC(=O)c1ccc(C(=O)O)cc1>>COC(=O)C1=CCC2(C=C1)OC2=O,+245,315
COC(=O)c1ccc(C(=O)O)cc1>>COC(=O)c1ccccc1.O=C=O,-13,315